Calculated barriers (electronic energies, gas phase; closed-shell steps only)

From C=CC1OCOC(=O)C1=O
* C/C=C\C(=O)C(=O)OC=O, barrier 46 ± 1 kcal/mol
* C/C=C/C(=O)C(=O)OC=O, barrier 57 ± 1 kcal/mol
* C=CC(OC=O)C(=O)C=O, barrier 64 ± 1 kcal/mol
* C=CC=C=O.C=O.O=C=O, barrier 69 ± 1 kcal/mol
* C=C/C=C(/O)C(=O)OC=O, barrier 69 ± 1 kcal/mol
* C=CC1=C(O)C(=O)OCO1, barrier 71 ± 1 kcal/mol  ([1,3] hydrogen shift)
* O=C=C1OC/C=C/OCO1, barrier 74 ± 1 kcal/mol  ([3,3] sigmatropic shift)

From CC1(C)NCCC1F
* CC1(C)[NH2+]C[CH-]C1F, barrier 70 ± 1 kcal/mol  (hydrogen shift)
* C=C(C)C(F)CCN, barrier 72 ± 1 kcal/mol
* CC1(C)C=CCN1.F, barrier 74 ± 1 kcal/mol  (loss of hydrogen fluoride)
* C[C@@]12C[C@@H]1CCN2.F, barrier 80 ± 1 kcal/mol  (loss of hydrogen fluoride)
* C.CC1=NCCC1F, barrier 82 ± 2 kcal/mol  (loss of methane)
* CC1=CCCN1.CF, barrier 102 ± 1 kcal/mol  (loss of fluoromethane)
* C[C@@H]1CNCC[C@H]1F, barrier 117 ± 1 kcal/mol

From CN1CNC(=N)N1
* CN1CN=C(N)N1, barrier 51 ± 1 kcal/mol  ([1,3] hydrogen shift)
* CN1CNC(N)=N1, barrier 55 ± 1 kcal/mol  ([1,3] hydrogen shift)
* C=NCNC(=N)N, barrier 59 ± 1 kcal/mol
* CN(N)CNC#N, barrier 75 ± 1 kcal/mol

From C=C(O)C(C)(CC)[SiH2]F
* CCC(C)([SiH-]F)C(C)=[OH+], barrier 49 ± 1 kcal/mol  ([1,4] hydrogen shift)
* CCC(C)([SiH2]F)C(C)=O, barrier 56 ± 1 kcal/mol  ([1,3] hydrogen shift)
* C/C(O)=C(\C)[SiH2]F.C=C, barrier 57 ± 1 kcal/mol  (loss of ethylene)
* C#CC(C)(CC)[SiH2]F.O, barrier 85 ± 1 kcal/mol  (loss of water)
* C=C=O.CCC(C)[SiH2]F, barrier 88 ± 1 kcal/mol  (loss of ketene)

From CCC(O)(F)N(C)CO
* CCC(=O)N(C)CO.F, barrier 22 ± 1 kcal/mol  (loss of hydrogen fluoride)
* CCC(=O)F.CNCO, barrier 37 ± 1 kcal/mol
* C=O.CCC(O)(F)NC, barrier 45 ± 1 kcal/mol  (loss of formaldehyde)

From C=C(OC)C(=O)[C@@H]1NO[C@@H]1C
* C=C(OC)C(=O)C=N.CC=O, barrier 40 ± 2 kcal/mol  (retro-[2+2] cycloaddition)
* CO[C@@]1(C)C(=O)[C@H]2[C@@H](C)ON21, barrier 53 ± 1 kcal/mol
* CO[C@@H]1CC[C@H]2ON[C@H]2C1=O, barrier 102 ± 1 kcal/mol